Calculated reactions, lowest barriers found (gas phase, electronic energies; reactants and products apart; machine-learned potential)

**CNC.[N-]=[N+]=NCCCO**

| product | barrier (kcal/mol) | reaction energy (kcal/mol) |
|---|---|---|
| C[NH+](C)[N-]CCCO.N#N | 41 ± 1 | -10 ± 1 |
| CNCN(CCCO)[NH+]=[N-] | 80 ± 2 | +18 ± 1 |